Calculated relative energies of isomers, kJ/mol (gas phase, electronic energies; best shapes found; machine-learned potential)

OCC1C=CCC1 < O=CCCC1CC1 < C=C/C=C\CCO < OC/C=C\C1CC1 < C1CC1CC1CO1
0, 53 ± 1, 66 ± 1, 107 ± 1, 146 ± 1

---

NC1=COC(F)C(C=S)=C1Br < N=C1COC(F)C(C=S)=C1Br < NC1=C(Br)C(=C=S)C(F)OC1 < N[C@]12CO[C@H](F)C(=C1Br)C2=S
0, 11 ± 3, 14 ± 3, 229 ± 3

---

C=C/C=C(\C)C(=O)O < C=C(C)C(=C)C(=O)O < C=C(C(=O)O)C1CC1 < CC1(C2CC2)OC1=O < OC1(O)CC1=C1CC1
0, 17 ± 1, 51 ± 1, 143 ± 1, 303 ± 1

---

C=C(C(C)=O)C(=O)/C=C\O < CC(=O)/C(C)=C(/O)C=C=O < C/C(O)=C(\C)C(=C=O)C=O < CC(=O)[C@]1(C)C(=O)[C@H]1C=O
0, 20 ± 2, 41 ± 2, 103 ± 2

---

CC(=O)OCC1=CC1=N < NC12C=C1COC(=O)C2 < C=C(O)OCC1=CC1=N < C=C1OCC2=C(N)C2O1
0, 18 ± 3, 104 ± 3, 107 ± 3

---

CC1(C)C=CC(C)(F)C1 < CC1C=C(F)CC1(C)C < C=C(F)CCC=C(C)C < C=CC(C)(C)CC(=C)F < C=C(F)[C@H]1[C@H](C)C1(C)C
0, 21 ± 3, 83 ± 3, 95 ± 3, 106 ± 3

---

C=C/C=C(\CP(C)C)OC(F)(F)F < C=CC/C(=C/P(C)C)OC(F)(F)F < CP(C)/C=C(\OC(F)(F)F)C1CC1
0, 18 ± 4, 37 ± 4

---

O=NO/C=C(\c1ccc(Cl)cc1)C1CC1 < O=[N+]([O-])/C=C(\c1ccc(Cl)cc1)C1CC1 < [O-][N+]1=CC(c2ccc(Cl)cc2)(C2CC2)O1 < [O-][N+]1=CC(C2CC2)=C2C=CC(Cl)=CC2O1
0, 13 ± 4, 80 ± 4, 111 ± 4

---

C=NC(Cl)(CC)CCC < CC/C(CC(C)Cl)=N/C < CC/C(CCCCl)=N/C
0, 1 ± 3, 12 ± 3

---

C=C/C=C\C[SiH3] < C=CC/C=C/[SiH3] < [SiH3]/C=C/C1CC1 < CCC=C=C[SiH3]
0, 17 ± 2, 39 ± 2, 44 ± 2